Isomers by computed energy, kJ/mol (gas phase, electronic energies; best shapes found; ±2 kJ/mol)

| isomer | energy |
|---|---|
| C/C=C1\N=CN=C1N | 0 |
| C/C=C1\NC=NC1=N | 20 |
| CCC1=NC=NC1=N | 38 |
| C/C=C(/C#N)NC=N | 64 |
| C/C=C1\N[C]NC1=N | 107 |
| C=CC1=[NH+]CN=C1[NH-] | 169 |

| isomer | energy |
|---|---|
| CN1C(Cl)CCP1N | 0 |
| CN1CC(Cl)CP1N | 33 |
| CC(CCl)N(C)P=N | 78 |
| CN1C(CCl)CP1N | 85 |
| C/N=C(\CCl)CPN | 144 |
| C=NC(CCl)CPN | 146 |
| CNC(CCl)CP=N | 166 |

| isomer | energy |
|---|---|
| C=C(CC)N=C=C=CO | 0 |
| CCC1=NC(=C=CO)C1 | 6 |
| CCC1=N[C]/C(=C\O)C1 | 41 |
| CCC1(C)N=C1C#CO | 87 |
| CCC1=NC#CC(O)C1 | 107 |
| CC/C(C)=N/C#C[C]O | 124 |

| isomer | energy |
|---|---|
| NCCC1=NC(C=O)=CC1N | 0 |
| N=CC1(CCN)C=C(C=O)N1 | 122 |
| NCC[C@@]12N=C(C=O)[C@@H]1[C@@H]2N | 184 |
| NCC[C@]12C=C(C=O)N1[C@H]2N | 207 |

| isomer | energy |
|---|---|
| CC/C(N)=C\C=S | 0 |
| CCC(N)=C=CS | 100 |
| CCC([NH3+])=C=C[S-] | 230 |
| C/C=C([NH3+])/[C-]=C/S | 332 |

| isomer | energy |
|---|---|
| C=N[Si](C)(Cl)C(C)=O | 0 |
| C=N[Si](C)(Cl)C(=C)O | 26 |
| C=[N+](C(C)=O)[Si-](C)Cl | 139 |
| C[C@@]12OCN1[Si@]2(C)Cl | 190 |